Lowest calculated barriers found (gas phase, no zero-point energy; products apart; closed-shell steps only; ±0.6 kcal/mol)

reaction, barrier, reaction energy (kcal/mol)
C/C=C(\N)CCOCC>>CCOCCC(=N)CC  70.9  -2.3
C/C=C(\N)CCOCC>>C=C/C(N)=C/C.CCO  71.0  +13.9
C/C=C(\N)CCOCC>>C/C=C(\[NH3+])[CH-]COCC  79.5  +62.0